Computed reactions, easiest found (gas phase, electronic energies; ±0.5 kcal/mol)

C/C(=C\Cl)CN=O

| product | reaction energy (kcal/mol) | barrier (kcal/mol) |
|---|---|---|
| CC(/C=[NH+]\[O-])=C\Cl | -10 | 45 |
| C[C@@H]1C=NO[C@@H]1Cl | -27 | 55 |
| CC(/C=N/O)=C\Cl | -20 | 58 |